Easiest reactions found, calculated (gas phase, electronic energies; reactants and products apart; closed-shell steps only; machine-learned potential)

From CC(S)C(=[OH+])O[BH2-]COP
1. C[C@@H](S)[C@@H](O)[O+]1[BH2-]COP1; activation energy 42.1 ± 0.7 kcal/mol   reaction energy -2.7 ± 0.7 kcal/mol

From CCC(F)=C=C(O)O
1. CCC#CC(=O)O.F; activation energy 16.4 ± 0.6 kcal/mol   reaction energy -12.7 ± 0.6 kcal/mol
2. CC/C(F)=C\C(=O)O; activation energy 33.1 ± 0.6 kcal/mol   reaction energy -44.4 ± 0.6 kcal/mol
3. CCC(F)=C=C=O.O; activation energy 46.9 ± 0.6 kcal/mol   reaction energy 3.0 ± 0.6 kcal/mol
4. CC.O=C(O)C#CF; activation energy 73.3 ± 0.6 kcal/mol   reaction energy 19.1 ± 0.6 kcal/mol

From BCCOC1=CC1CC
1. BOC1=CC1CC.C=C; activation energy 19.9 ± 0.6 kcal/mol   reaction energy -12.7 ± 0.6 kcal/mol

From CC1N(P)C[NH+]1C1(C(=O)[O-])N=NCO1
1. CC1NCN1P.O=C(O)c1nnco1; activation energy 28.5 ± 1.0 kcal/mol   reaction energy -18.2 ± 1.0 kcal/mol
2. CC1N(P)CN1C(=[N+]=NCO)C(=O)[O-]; activation energy 41.4 ± 1.0 kcal/mol   reaction energy 12.8 ± 1.0 kcal/mol

From O=CS.S=CO/C=N/Br
1. S=COC(NBr)OC=S; activation energy 15.4 ± 0.6 kcal/mol   reaction energy -6.0 ± 0.6 kcal/mol
2. S=COC(S)O/C=N/Br; activation energy 17.0 ± 0.7 kcal/mol   reaction energy -9.2 ± 0.6 kcal/mol

From CC#CS[C@@H]1O[C@H](F)CCS1
1. CC#CSC1OC=CCS1.F; activation energy 62.6 ± 0.8 kcal/mol   reaction energy 15.8 ± 0.8 kcal/mol
2. C/C=[C-]/[S+]=C1/OC(F)CCS1; activation energy 63.9 ± 0.9 kcal/mol   reaction energy 33.6 ± 0.8 kcal/mol
3. CC#CSCCC(F)OC=S; activation energy 71.9 ± 0.8 kcal/mol   reaction energy 4.6 ± 0.8 kcal/mol
4. CC#C[S+]1[CH-]SCCC(F)O1; activation energy 73.0 ± 2.1 kcal/mol   reaction energy 49.8 ± 0.8 kcal/mol

From CC(C)=C(C)CCC(C)C=O
1. C/C=C/CC(C)=C(C)C.C=O; activation energy 72.9 ± 0.5 kcal/mol   reaction energy 30.1 ± 0.5 kcal/mol
2. C.CC(C)=C(C)CCC=C=O; activation energy 92.4 ± 2.0 kcal/mol   reaction energy 20.5 ± 0.4 kcal/mol

From C=C(C)OC1=C(C)CC1
1. C=C(C)OC(=C)C(=C)C; activation energy 37.9 ± 0.4 kcal/mol   reaction energy -7.0 ± 0.4 kcal/mol
2. C=C1CCC12OC2(C)C; activation energy 50.0 ± 0.4 kcal/mol   reaction energy 2.2 ± 0.4 kcal/mol
3. C=C=C.CC1CCC1=O; activation energy 59.8 ± 0.5 kcal/mol   reaction energy 18.8 ± 0.4 kcal/mol
4. C=C1CCC1=O.C=CC; activation energy 73.9 ± 0.4 kcal/mol   reaction energy 8.1 ± 0.4 kcal/mol
5. C#CC.CC1=C(O)CC1; activation energy 81.3 ± 0.4 kcal/mol   reaction energy 30.4 ± 0.4 kcal/mol

From OCO[Si@@H](C=S)[C@@H]1CO1
1. C=CO[SiH](C=S)OCO; activation energy 49.5 ± 2.1 kcal/mol   reaction energy -42.6 ± 0.6 kcal/mol
2. C=O.O[Si@@H](C=S)[C@@H]1CO1; activation energy 50.4 ± 0.6 kcal/mol   reaction energy 13.3 ± 0.6 kcal/mol
3. OCO/[Si](=C/S)C1CO1; activation energy 56.4 ± 2.1 kcal/mol   reaction energy 18.8 ± 0.6 kcal/mol
4. O=CC[SiH](C=S)OCO; activation energy 56.6 ± 2.1 kcal/mol   reaction energy -28.1 ± 0.6 kcal/mol
5. C1OSC[Si@@H]([C@@H]2CO2)O1; activation energy 57.0 ± 0.6 kcal/mol   reaction energy -4.4 ± 0.6 kcal/mol
6. OC/C=[Si](\C=S)OCO; activation energy 61.8 ± 0.6 kcal/mol   reaction energy 7.8 ± 0.6 kcal/mol

From CC(CO)C(=N)Cl
1. CC(C#N)CO.Cl; activation energy 34.9 ± 0.5 kcal/mol   reaction energy 6.0 ± 0.5 kcal/mol
2. C/C=C(\N)Cl.C=O; activation energy 39.3 ± 0.5 kcal/mol   reaction energy 29.9 ± 0.5 kcal/mol
3. CC1COC1=N.Cl; activation energy 42.6 ± 0.5 kcal/mol   reaction energy 19.2 ± 0.5 kcal/mol
4. C/C(CO)=C(/N)Cl; activation energy 61.9 ± 0.5 kcal/mol   reaction energy 8.8 ± 0.5 kcal/mol
5. C=O.CCC(=N)Cl; activation energy 98.5 ± 0.5 kcal/mol   reaction energy 21.6 ± 0.5 kcal/mol

From CC(=N)C1=NC1.ClNC1CO1
1. CC(=N)[C@@]1(N(Cl)[C@@H]2CO2)CN1; activation energy 34.6 ± 0.8 kcal/mol   reaction energy -26.3 ± 0.8 kcal/mol
2. CC(=N)[C@@]12CN1C[C@@H](NCl)O2; activation energy 48.9 ± 0.8 kcal/mol   reaction energy -49.9 ± 0.8 kcal/mol
3. C/N=C(/C(C)=N)N(Cl)C1CO1; activation energy 62.5 ± 0.8 kcal/mol   reaction energy -33.7 ± 0.8 kcal/mol

From CC1=C(C(=S)Br)C(C)(Cl)O1
1. CC(=O)C1=C(Br)SC1(C)Cl; activation energy 22.6 ± 0.7 kcal/mol   reaction energy -10.2 ± 0.7 kcal/mol
2. C=C1OC(C)(Cl)/C1=C(\S)Br; activation energy 68.1 ± 0.7 kcal/mol   reaction energy 9.8 ± 0.7 kcal/mol